Calculated reaction energies (gas phase, no zero-point energy; products apart; ±0.02 eV)

Reactions of C#CC(N)(S)C(=S)NC

| product | reaction energy (eV) | kind |
|---|---|---|
| C#CC([NH3+])([S-])C(=S)NC | 0.40 | [1,3] hydrogen shift |
| C#CC(=N)C(=S)NC.S | 0.46 | loss of hydrogen sulfide |
| C=C=C(N)S.CN=C=S | 0.54 |  |
| C=C([S-])C(=[NH2+])C(=S)NC | -0.79 |  |
| C#CC(N)(S)/C(S)=N/C | 0.54 |  |

---

Reactions of N/C=C1\SC=C1Cl

| product | reaction energy (eV) | kind |
|---|---|---|
| NC=C=C(Cl)C=S | 0.58 | ring opening |
| N=CC1=[SH]2=CC12Cl | 2.05 |  |
| N=CC1SC=C1Cl | 0.04 | [1,3] hydrogen shift |
| N=CC1=C(Cl)CS1 | -0.14 | [1,5] hydrogen shift |

---

Reactions of C=C1CC([O-])=C=[S+]1

| product | reaction energy (eV) | kind |
|---|---|---|
| C=C1CC(=C=O)S1 | -0.80 | [1,2] shift of a group |
| O=C1C[C@]23C[C@@]12S3 | 0.26 |  |
| C=C1C=C(O)[C]S1 | -0.14 | [1,3] hydrogen shift |

---

Reactions of NCN(CF)NS

| product | reaction energy (eV) | kind |
|---|---|---|
| NC[NH+](CF)N[S-] | 1.21 | [1,3] hydrogen shift |
| C=N.FCNNS | 0.96 |  |